Computed reactions and barriers (gas phase, no zero-point energy; products apart; from a machine-learned potential, ±3 kJ/mol)

reactant: B[C:1]#CSCC(C)C[BH2:2]
product: B[C@H:1]1[C]SC[C@H](C)C[BH:2]1
bonds: broken B2–H3; formed C1–B2, C1–H3
reaction energy: 48 kJ/mol
barrier: 114 kJ/mol

reactant: BC[CH:4](C)[CH2:3][S:2]C#[C:1]B
product: BC[C:4](C)=[CH2:3].B[CH:1]=C=[S:2]
bonds: broken S2–C3, C4–H5; formed C1–H5
reaction energy: 36 kJ/mol
barrier: 169 kJ/mol

reactant: BCC(C)CS[C:3]#[C:2][BH2:1]
product: BCC(C)CS[C:3]1=[CH:2][BH:1]1
bonds: broken B1–H4; formed B1–C3, C2–H4
reaction energy: -37 kJ/mol
barrier: 235 kJ/mol

reactant: BCC(C)[CH2:3][S:2]C#[C:1]B
product: BCC(C)[CH2:3][C:1](B)=C=[S:2]
bonds: broken S2–C3; formed C1–C3
reaction energy: -46 kJ/mol
barrier: 271 kJ/mol

reactant: BCC(C[S:3][C:2]#[C:1]B)[CH3:4]
product: BCC1C[S+:3]2[C:1](=[BH2-])[CH:2]2[CH2:4]1
bonds: broken C4–H5; formed C1–S3, C2–C4, C2–H5
reaction energy: 39 kJ/mol
barrier: 283 kJ/mol

---

reactant: C[C@H]1[C@H](N)[C@@:2](C#CSN)([OH:3])[O:1]1
product: C[C@@H]([C@H](N)[C:2](C#CSN)=[O:3])[OH:1]
bonds: broken O1–C2, O3–H4; formed O1–H4
reaction energy: -71 kJ/mol
barrier: 163 kJ/mol

reactant: C[C@@H]1O[C@:1](C#CSN)([OH:2])[C@H:3]1N
product: CC(O[C:1](C#CSN)=[O:2])[CH2:3]N
bonds: broken C1–C3, O2–H4; formed C3–H4
reaction energy: -94 kJ/mol
barrier: 329 kJ/mol